Calculated relative energies of isomers, kcal/mol (gas phase, electronic energies; best shapes found; ±0.6 kcal/mol)

isomer,energy
CC(Cl)(CC=O)N=C=O,0.0
C/C(Cl)=N\C(=O)CC=O,7.6
C/C(Cl)=N\C(=O)C1CO1,30.3
C=C(Cl)/N=C(\O)C1CO1,41.8